Easiest reactions found, calculated (gas phase, electronic energies; closed-shell steps only; from a machine-learned potential, ±0.8 kcal/mol)

product, barrier, reaction energy (kcal/mol)

CC1(N)COC(=C=CC#N)C1
CC1([NH3+])[CH-]OC(=C=CC#N)C1	72.6	70.0  ([1,3] hydrogen shift)
CC(=N)COC(C)=C=CC#N	97.0	11.0
COC(=C=CC#N)CC(C)=N	101.5	12.1